Lowest calculated barriers found (electronic energies, gas phase; reactants and products apart; closed-shell steps only; machine-learned potential)

Start: CC1=CNC(N)(O)C(C)=C1

| product | barrier (kcal/mol) | reaction energy (kcal/mol) |
|---|---|---|
| Cc1c[nH]c(=N)c(C)c1.O | 30.6 ± 0.7 | -0.8 ± 0.7 |
| Cc1c[nH]c(=O)c(C)c1.N | 36.3 ± 0.7 | -15.2 ± 0.7 |

Start: CC(N)NN

| product | barrier (kcal/mol) | reaction energy (kcal/mol) |
|---|---|---|
| CC=N.NN | 58.5 ± 0.3 | 19.1 ± 0.3 |
| C/C=N\N.N | 59.8 ± 0.3 | 6.8 ± 0.3 |
| CC([NH3+])[N-]N | 62.0 ± 0.4 | 61.1 ± 0.3 |
| C/C=N/N.N | 63.7 ± 0.4 | 6.7 ± 0.3 |
| C=CNN.N | 69.7 ± 0.4 | 15.7 ± 0.4 |
| CC(=N)NN.[H][H] | 85.8 ± 0.5 | 18.5 ± 0.4 |

Start: C=C(CC)N(N)CC

| product | barrier (kcal/mol) | reaction energy (kcal/mol) |
|---|---|---|
| C=C.C=C(CC)NN | 74.2 ± 0.6 | 21.2 ± 0.6 |

Start: N=C1C=NC1=O.[BH2-]1C2N=C[NH+]12

| product | barrier (kcal/mol) | reaction energy (kcal/mol) |
|---|---|---|
| N=C1CN=C1OBC1N=CN1 | 42.0 ± 0.8 | -52.2 ± 0.8 |